Computed reactions, easiest found (gas phase, no zero-point energy; reactants and products apart; closed-shell steps only; machine-learned potential)

reaction, reaction energy, barrier (kcal/mol)
CC(Cl)OC(=O)Cl -> C=CCl.O=C(O)Cl | 19.0 ± 0.5 | 49.6 ± 0.5
CC(Cl)OC(=O)Cl -> CC=O.O=C(Cl)Cl | 21.6 ± 0.5 | 50.4 ± 0.5
CC(Cl)OC(=O)Cl -> C=COC(=O)Cl.Cl | 21.1 ± 0.5 | 56.7 ± 0.5
CC(Cl)OC(=O)Cl -> O=C(Cl)OCCCl | 2.7 ± 0.5 | 82.7 ± 0.5
NC=C=C(N)F.SSCBr -> N/C(F)=C(\CSS)C(N)Br | -45.3 ± 0.7 | 41.3 ± 0.7
C[C@H](C=N)[C@@H]1CS[C@@]1(C)N -> CC(=N)[C@@H](CS)[C@H](C)C=N | 3.3 ± 0.7 | 36.0 ± 0.7
C[C@H](C=N)[C@@H]1CS[C@@]1(C)N -> CC1=C(C(C)C=N)CS1.N | 18.8 ± 0.7 | 70.4 ± 0.7
C[C@H](C=N)[C@@H]1CS[C@@]1(C)N -> C=C[C@@H]1CS[C@@]1(C)N.C=N | 30.6 ± 0.7 | 89.5 ± 2.1
C[C@H](C=N)[C@@H]1CS[C@@]1(C)N -> CC(=N)SCCC(C)C=N | -1.1 ± 0.7 | 98.8 ± 0.7
Br[C@H]1CO[C@H]2CCN12 -> BrC1COC=N1.C=C | 4.4 ± 0.6 | 61.3 ± 2.1